Calculated reactions (electronic energies, gas phase)

reaction, barrier (kJ/mol)
CC1=C(N=O)C(C)C[SiH2]1>>C=C1[SiH2]CC(C)/C1=N/O,105 ± 3
CC1=C(N=O)C(C)C[SiH2]1>>C[C@@]12C[SiH2][C@]1(C)/C2=N/O,221 ± 9